Computed reactions, easiest found (gas phase, no zero-point energy; products apart; closed-shell steps only)

From C=C[C@@]1(C)SCC[C@H]1C
1. C=CCCS/C(C)=C\C; barrier 57.3 ± 0.6 kcal/mol, ΔE = 18.3 ± 0.6 kcal/mol
2. C=CC(=C)C(C)CCS; barrier 69.2 ± 0.7 kcal/mol, ΔE = 16.6 ± 0.6 kcal/mol
3. C=C[C@@H](C)[C@](C)(S)C=C; barrier 82.4 ± 2.1 kcal/mol, ΔE = 21.0 ± 0.6 kcal/mol
4. C[C@@]12CCC[C@@H]1CCS2; barrier 101.1 ± 0.6 kcal/mol, ΔE = -18.1 ± 0.6 kcal/mol

From C=C(C)CC1(CS)CCC1
1. C=C(C)C.SCC1=CCC1; barrier 62.2 ± 0.7 kcal/mol, ΔE = 26.2 ± 0.7 kcal/mol
2. C=C(C)C/C(=C\S)CCC; barrier 64.5 ± 0.7 kcal/mol, ΔE = -5.7 ± 0.7 kcal/mol
3. C=C(C)CC1CCC1.C=S; barrier 79.0 ± 0.7 kcal/mol, ΔE = 29.3 ± 0.7 kcal/mol

From CCCO[SiH](C)OC#N
1. C=CC.C[SiH](O)OC#N; barrier 63.2 ± 0.6 kcal/mol, ΔE = 13.8 ± 0.6 kcal/mol  (loss of propene)
2. C=[SiH]OCCC.N=C=O; barrier 67.9 ± 0.7 kcal/mol, ΔE = 63.4 ± 0.6 kcal/mol  (loss of isocyanic acid)
3. C#N.CCCO[Si](C)=O; barrier 68.8 ± 0.7 kcal/mol, ΔE = 19.4 ± 0.6 kcal/mol  (loss of hydrogen cyanide)
4. [C-]#[N+][Si](C)(O)OCCC; barrier 100.2 ± 0.7 kcal/mol, ΔE = -29.2 ± 0.6 kcal/mol